Computed reactions, easiest found (gas phase, no zero-point energy; products apart)

product, barrier, reaction energy (kJ/mol)

# C/C=C(\O)CS
CCC1(O)CS1	194 ± 2	1 ± 2
CC1CC1=O.S	244 ± 2	150 ± 2  (loss of hydrogen sulfide)
C=C(O)C(C)S	256 ± 9	2 ± 2  ([1,3] shift of a group)
C=CC(=O)CS.[H][H]	271 ± 2	120 ± 2  (loss of hydrogen)
CCC(=O)CS	273 ± 2	-37 ± 2  ([1,3] hydrogen shift)
C=CC(=C)O.S	288 ± 9	86 ± 2  (loss of hydrogen sulfide)
CC=C=CS.O	339 ± 2	128 ± 2  (loss of water)

# C=C=C(/N=C/C)C(O)CF
C=C1C([C@@H](O)CF)=N[C@@H]1C	134 ± 3	-34 ± 3  (ring closure (ring of 4))
C#C/C(=N\CC)C(O)CF	182 ± 3	2 ± 3  ([1,5] hydrogen shift)
C=C=C1N[C@@H](C)O[C@H]1CF	200 ± 3	-23 ± 3
CC#C/N=C/C.O=CCF	201 ± 3	84 ± 3
C=C=C=NCC.O=CCF	265 ± 3	127 ± 3
C=CN1C(C)=C1C(O)CF	272 ± 3	172 ± 3

# OC(=C=S)[C@@]12C[C@@H]1O2
C=C(C=O)C(O)=C=S	46 ± 2	-244 ± 2
C=CC(=O)C(O)=C=S	89 ± 2	-275 ± 2

# C=C/C(N)=C(\C=O)CC
CCC1=COCC=C1N	95 ± 3	12 ± 3  (ring closure (ring of 6))
C/C=C(/N)C(=C=O)CC	149 ± 3	29 ± 3  ([1,5] hydrogen shift)
C=C=C(N)/C(=C\O)CC	153 ± 3	113 ± 3  ([1,5] hydrogen shift)
CCC1(C=O)CC=C1N	165 ± 3	52 ± 3  (ring closure (ring of 4))
CC[C@@]12O[C@@H]1CC=C2N	208 ± 3	41 ± 3
C=CC(=N)C(C=O)CC	268 ± 3	33 ± 3  ([1,3] hydrogen shift)
C/C=C(N)\C(C=O)=C/C	282 ± 3	17 ± 3  ([1,5] hydrogen shift)
C=C1OC=C(CC)C1N	304 ± 3	31 ± 3
C/C=C(/N)C1(C=O)CC1	319 ± 3	50 ± 3